Calculated relative energies of isomers, eV (gas phase, no zero-point energy; best shapes found; ±0.03 eV)

C[C@@]12COCC1=NCC[C@@H]2N < COCC1=C(C)C(N)CC=N1 < COCC1=NC=C[C@@H](N)[C@@H]1C < COCC1=NCC[C@@H]2N[C@]12C ≈ COCC1=N[C@@H]2C[C@@H](N2)[C@@H]1C
0.00, 0.68, 0.69, 1.15, 1.15

O=C(Cl)CC1OCC(=O)S1 < O=CCC1(Cl)OC(=O)CS1 < O=C1COC(SC(=O)Cl)C1 < O=C1CO[C@@H]2C[C@](Cl)(O1)S2 < O=C(O)COC1C=C(Cl)S1 < C=C(Cl)OC(=O)COC=S < C=COCC(=O)OC(=S)Cl < OC1=CO[C@@H]2C[C@](Cl)(O1)S2
0.00, 0.10, 0.28, 1.06, 1.17, 1.26, 1.59, 1.73